[1,3] hydrogen shift, calculated (electronic energies, gas phase; closed-shell steps only)

(barrier; eV)
CC([SiH3])/C(Cl)=C(/O)CN>>C[C@H]([SiH3])[C@@H](Cl)C(=O)CN  2.92 ± 0.03
CC1=CC(C(O)=S)CC1=S>>CC1=CC(C(O)=S)C=C1S  2.75 ± 0.03
C=CC=C=C=CO>>C=CC=C=CC=O  2.19 ± 0.02
CC(=O)/C=C(\[O-])CC=O>>CC(=O)/C=C([O-])/C=C/O  3.00 ± 0.02
CC(=O)/C=C(\[O-])CC=O>>CC(=O)CC(=O)/C=C/[O-]  2.35 ± 0.02
B/C=C(\O)OCC#C>>BCC(=O)OCC#C  1.84 ± 0.02
C=CC(=C)OC(=O)CCC>>C=CC(=C)O/C(O)=C/CC  3.40 ± 0.02
OC(F)=C=C(Cl)C#CCl>>O=C(F)/C=C(\Cl)C#CCl  1.57 ± 0.03
N/N=C(/N)C1=NC1>>N=C(NN)C1=NC1  2.23 ± 0.02
C=C(N)OC=C=CC>>CC=C=COC(C)=N  2.56 ± 0.02
C=COCC(C)C(=S)CC>>C=COCC(C)/C(S)=C/C  2.71 ± 0.03
CC1(CO)C[SiH2]NC(O)=C1O>>CC1(CO)C[SiH2][NH2+]C([O-])=C1O  1.85 ± 0.03
CC[C@H]1O[C@H](OC)N=C1CO>>CC[C@H]1O[C@H](OC)N/C1=C/O  3.44 ± 0.03
[BH3-][S+]=C=NCc1ccc(F)cc1>>BS/C=N/Cc1ccc(F)cc1  0.54 ± 0.04
CCC(N)(C(N)=S)N(C)C>>CCC(N)(C(=N)S)N(C)C  1.90 ± 0.03